Isomers by computed energy, kcal/mol (gas phase, electronic energies; best shapes found)

O=C=CC(=O)OCOC=S  0.0
O=C=C=C(O)OCOC=S  29.8 ± 0.7
O=C(C#CO)OCOC=S  38.1 ± 0.7

CC(=N)C(=O)C(F)CN  0.0
CC(=N)/C(O)=C(\F)CN  2.7 ± 0.6
C/N=C/C(=O)C(F)CN  8.9 ± 0.6
CC(=N)[C@]1(O)NC[C@H]1F  9.6 ± 0.6
N=C1C[C@]1(O)[C@@H](F)CN  30.8 ± 0.6

FCC1=C[SiH2]1  0.0
F/C=C1\C[SiH2]1  2.1 ± 0.4
F/C=C\C=[SiH2]  2.2 ± 0.4
FC=C=C[SiH3]  2.6 ± 0.3
F/C=C/C=[SiH2]  3.2 ± 0.4
C#CC(F)[SiH3]  8.0 ± 0.3
FC1C=C1[SiH3]  9.1 ± 0.3

N=C(NC=O)C(=O)Br  0.0
O=C(Br)C1=NOCN1  46.1 ± 0.6
C=[NH+]/C(=N\[O-])C(=O)Br  69.6 ± 0.6
C/N=C(\N=O)C(=O)Br  79.3 ± 2.1
O=C(Br)C1=N[OH+]C[N-]1  89.0 ± 0.6

OC[C@H]1S[C@H]1O  0.0
O/C=C(/S)CO  2.4 ± 0.4
OCC(=S)CO  5.2 ± 0.4

FC(F)/C=C1\C=CCC1  0.0
C=C(C)C=C=CC(F)F  27.6 ± 0.6
C/C=C/C=C=CC(F)F  28.5 ± 0.6
CC/C=C/C#CC(F)F  34.7 ± 0.6
FC(F)C=C=CC1CC1  39.3 ± 0.6